Calculated reactions, lowest barriers found (gas phase, no zero-point energy; reactants and products apart; closed-shell steps only; from a machine-learned potential, ±0.6 kcal/mol)

# CN(CCS)C(=O)O

| product | barrier (kcal/mol) | reaction energy (kcal/mol) | kind |
|---|---|---|---|
| CN1CCSC1(O)O | 34.4 | 17.0 |  |
| CNCCS.O=C=O | 41.8 | 5.5 | loss of carbon dioxide |
| CN1CCSC1=O.O | 59.4 | 5.5 | loss of water |
| C=S.CN(C)C(=O)O | 80.3 | 28.4 |  |
| C=CS.CNC(=O)O | 81.4 | 19.1 |  |

---

# N[C@]1(O)[C@@H]([SiH3])N1CO

| product | barrier (kcal/mol) | reaction energy (kcal/mol) | kind |
|---|---|---|---|
| NC(=O)C([SiH3])NCO | 24.0 | -33.9 |  |

---

# CC1(N2NCN=CC2=O)CC1

| product | barrier (kcal/mol) | reaction energy (kcal/mol) | kind |
|---|---|---|---|
| CC1([N+]2=NCNC=C2[O-])CC1 | 59.8 | 28.6 | hydrogen shift |
| CC1([NH+]2NC=NC=C2[O-])CC1 | 63.6 | 32.4 | hydrogen shift |
| CC1(N2NC=NC=C2O)CC1 | 76.7 | 16.6 | [1,5] hydrogen shift |
| CC1(N2NC[NH+]=C=C2[O-])CC1 | 90.4 | 38.5 | [1,2] hydrogen shift |

---

# CCC(=N)CC(C)=N

| product | barrier (kcal/mol) | reaction energy (kcal/mol) | kind |
|---|---|---|---|
| CC/C(N)=C/C(C)=N | 58.4 | -7.5 | [1,3] hydrogen shift |
| CCC(=N)/C=C(/C)N | 58.9 | -7.5 | [1,3] hydrogen shift |
| CC(C)=N.CCC#N | 93.1 | 5.0 |  |
| CC#N.CCC(C)=N | 93.6 | 4.6 |  |
| C.CCC(=N)CC#N | 100.6 | 5.3 | loss of methane |
| CC.CC(=N)CC#N | 101.0 | 7.1 | loss of ethane |

---

# FC1CN(C=S)NNO1

| product | barrier (kcal/mol) | reaction energy (kcal/mol) | kind |
|---|---|---|---|
| N=NOC(F)C/N=C\S | 30.2 | -14.9 |  |
| N=NOC(F)C/N=C/S | 37.7 | -14.8 |  |
| F.S=Cn1cco[nH][nH]1 | 56.6 | 18.4 | loss of hydrogen fluoride |
| ONNN(C=S)/C=C\F | 83.1 | 16.3 |  |

---

# CC/C=C\Cl.CC1=CCC1S

| product | barrier (kcal/mol) | reaction energy (kcal/mol) | kind |
|---|---|---|---|
| C=C1[C@@H](S)C[C@H]1[C@H](Cl)CCC | 38.3 | -26.9 | addition |